Computed reactions and their energies (gas phase, electronic energies; reactants and products apart; closed-shell steps only)

C=C1NCN1C.C=NCC1NS1
1. CN(CC1=NCN1C)CC1NS1; reaction energy -20.4 ± 0.8 kcal/mol  (addition)
C/C=C(\N)C(N)(Cl)CC
1. C/C=C(\N)C(=N)CC.Cl; reaction energy 13.3 ± 0.6 kcal/mol  (loss of hydrogen chloride)
2. C/C=C(N)/C(N)=C/C.Cl; reaction energy 17.9 ± 0.6 kcal/mol  (loss of hydrogen chloride)
3. C/C=[C-]\[NH3+].CCC(=N)Cl; reaction energy 83.0 ± 0.6 kcal/mol
4. C=C/C(N)=C(/Cl)CC.N; reaction energy 19.4 ± 0.6 kcal/mol  (loss of ammonia)
CC(F)OC(=O)Cl
1. C=CF.O=C(O)Cl; reaction energy 23.7 ± 0.5 kcal/mol
2. CC=O.O=C(F)Cl; reaction energy 19.7 ± 0.5 kcal/mol  (loss of acetaldehyde)
3. C=COC(=O)Cl.F; reaction energy 21.2 ± 0.5 kcal/mol  (loss of hydrogen fluoride)
4. CC(=O)F.O[C]Cl; reaction energy 54.8 ± 0.5 kcal/mol
C[C@]1(S)C[C@](N)(O)N1
1. C[C@]1([S-])C[C@](N)(O)[NH2+]1; reaction energy 14.9 ± 0.6 kcal/mol  ([1,3] hydrogen shift)
2. CC(N)(S)CC(N)=O; reaction energy -26.0 ± 0.6 kcal/mol
3. CC1(S)CC(=O)N1.N; reaction energy -1.9 ± 0.6 kcal/mol  (loss of ammonia)
4. CC(N)(S)CC(=N)O; reaction energy -13.2 ± 0.6 kcal/mol
C=C(NN)C(=S)CC
1. CCC(=S)/C(C)=N\N; reaction energy -9.5 ± 0.6 kcal/mol  ([1,3] hydrogen shift)
2. C=C([NH+]=N)C([S-])CC; reaction energy 37.2 ± 2.1 kcal/mol  ([1,4] hydrogen shift)
3. C=C([N-]N)C(=[SH+])CC; reaction energy 39.5 ± 2.1 kcal/mol  ([1,4] hydrogen shift)
O[C@H]1COOC[C@@]1(S)Cl
1. Cl.OC1COOCC1=S; reaction energy 12.5 ± 0.6 kcal/mol  (loss of hydrogen chloride)
2. O=C[C@@](S)(Cl)[C@@H](O)CO; reaction energy -51.6 ± 0.6 kcal/mol
3. OC[C@]1(Cl)SOC[C@@H]1O; reaction energy -44.4 ± 0.6 kcal/mol
COC(C)(CO)CSC
1. C=C(CO)CSC.CO; reaction energy 17.8 ± 0.6 kcal/mol  (loss of methanol)
2. C.CSCC(=O)C(C)O; reaction energy -7.7 ± 0.6 kcal/mol  (loss of methane)
3. C=O.COC(C)CSC; reaction energy 21.0 ± 0.6 kcal/mol  (loss of formaldehyde)
C=N/C(=N\O)C(C)O
1. C/N=C(\N=O)C(C)O; reaction energy 16.0 ± 2.1 kcal/mol  ([1,5] hydrogen shift)
2. C/N=C1/N(O)C1(C)O; reaction energy 28.7 ± 0.6 kcal/mol
3. CC(O)C1=NCN1O; reaction energy 14.3 ± 0.6 kcal/mol  (ring closure (ring of 4))
4. CC=O.CN=C=NO; reaction energy 25.2 ± 0.6 kcal/mol  (loss of acetaldehyde)
5. C=CO.CN=C=NO; reaction energy 34.5 ± 0.6 kcal/mol
6. C=N/C(NO)=C(/C)O; reaction energy 7.2 ± 0.6 kcal/mol  ([1,3] hydrogen shift)
C=CC(CCS)OC(=C)O
1. O=C(O)CC/C=C\CCS; reaction energy -34.2 ± 0.7 kcal/mol  ([3,3] sigmatropic shift)
2. C[C@H]1CC(=O)O[C@H]1CCS; reaction energy -44.5 ± 0.7 kcal/mol
3. C[C@H]1CC(=O)O[C@@H]1CCS; reaction energy -45.6 ± 0.7 kcal/mol
4. C=C=O.C=CC(O)CCS; reaction energy 12.5 ± 0.7 kcal/mol  (loss of ketene)
5. C=C=CCCS.CC(=O)O; reaction energy -0.3 ± 0.7 kcal/mol  (loss of acetic acid)
6. C=C1O[C@H](C)[C@H](CCS)O1; reaction energy -15.2 ± 0.7 kcal/mol
7. C=C1O[C@H](C)[C@@H](CCS)O1; reaction energy -15.1 ± 0.7 kcal/mol
8. C=C(O)OC1CCSCC1; reaction energy -21.1 ± 0.7 kcal/mol
C#CN(C)C(N)NN
1. C=C=NC.N/C=N/N; reaction energy -5.1 ± 0.6 kcal/mol
2. C=C=NC.N=CNN; reaction energy -5.3 ± 0.6 kcal/mol
C=C(N)C(Cl)C(=N)ONC
1. C=C(N)C(Cl)C(N)=O.C=N; reaction energy -31.0 ± 0.7 kcal/mol
2. CNO[C@]1(N)CC(=N)[C@H]1Cl; reaction energy 9.5 ± 0.7 kcal/mol
3. C=C(N)C(Cl)C(=N)O.C=N; reaction energy -18.9 ± 0.7 kcal/mol
4. C=C=N.CNO/C(N)=C\Cl; reaction energy 42.7 ± 0.7 kcal/mol
5. CNOC(=N)C(Cl)C(C)=N; reaction energy -2.6 ± 0.7 kcal/mol  ([1,3] hydrogen shift)
6. C=C1NC(=N)C1Cl.CNO; reaction energy 30.2 ± 0.7 kcal/mol
C=C1CC(O)(C(=C)Cl)O1
1. C=C(Cl)C(=O)CC(C)=O; reaction energy -24.8 ± 0.6 kcal/mol
2. C=C(O)CC(=O)C(=C)Cl; reaction energy -13.8 ± 0.6 kcal/mol
3. C=C(O)C(=C)Cl.C=C=O; reaction energy 11.1 ± 0.6 kcal/mol  (retro-[2+2] cycloaddition)